Calculated relative energies of isomers, kcal/mol (gas phase, electronic energies; best shapes found; from a machine-learned potential, ±0.6 kcal/mol)

isomer,energy
CSBC(CO)C(C)C,0.0
CCCC1(CO)[BH2-][S+]1C,19.5
CC(C)C1(CO)[BH2-][S+]1C,19.6

---

isomer,energy
C[C@@H]1ONC[C@@H]1S,0.0
C=CC(S)CNO,12.4
C[C-]1O[NH2+]CC1S,71.8

---

isomer,energy
C=CCOC1CCOCN1O,0.0
C=CCO[C@@H]1[C@@H](C)OCN1O,0.1
C=CC1OCCCON1CO,1.9
C=CCOC(C=C)N(O)CO,14.9

---

isomer,energy
C=CC(=S)S/N=C/CO,0.0
C=C=C1SNC(CO)S1,5.4
C=C1C(=S)SN1CCO,9.3
C=C=C(S)S/N=C/CO,21.6

---

isomer,energy
CNSN=C=O,0.0
CNSOC#N,21.8
C=[NH+]S/N=C/[O-],38.0

---

isomer,energy
C=C(CCl)[C@@H](O)[C@H](Br)OC,0.0
CO[C@@H](Br)[C@H](O)C1(Cl)CC1,7.3
CC[C@]1(Cl)O[C@H]1[C@H](Br)OC,9.2